Isomers, calculated energies in kcal/mol (gas phase, no zero-point energy; best shapes found; from a machine-learned potential, ±0.6 kcal/mol)

isomer,energy
CC(F)(Cl)C=C=C=N,0.0
CC(=N)C1=CC1(F)Cl,6.6
CC(=N)C1=C(Cl)C1F,8.2
C/C(NCl)=C1C=C\1F,54.2

isomer,energy
O=C(O)CCCN=C=CCl,0.0
OC1CCCN(C#CCl)O1,68.5
O=CCCC[N+]([O-])=C=CCl,72.0
O=CCCCN(O)C#CCl,78.5